Computed reactions and their energies (gas phase, no zero-point energy; reactants and products apart; closed-shell steps only; ±3 kJ/mol)

CP(C)CC(=O)/[CH:1]=C(\[O-])CS[CH3:2] → CP(C)CC(=O)[CH2:1]C(=O)CS[CH2-:2] ([1,5] hydrogen shift): broken C2–H3; formed C1–H3; energy change 165 kJ/mol

CSC/C([O-])=[CH:1]/C(=O)CP(C)[CH3:2] → CSCC(=O)[CH2:1]C(=O)CP(C)[CH2-:2] ([1,5] hydrogen shift): broken C2–H3; formed C1–H3; energy change 184 kJ/mol

CP(C)CC(=O)/[CH:1]=C(\[O-])C[S:2][CH3:3] → CP(C)CC(=O)[CH:1](C(=O)C[S-:2])[CH3:3] ([1,4] shift of a group): broken S2–C3; formed C1–C3; energy change -8 kJ/mol

CCC(=[CH2:1])[CH:2](Cl)[O:3][CH3:4] → CC/C([CH3:1])=[CH:2]/Cl.[O:3]=[CH2:4] (loss of formaldehyde): broken C2–O3, C4–H5; formed C1–H5; energy change 48 kJ/mol

CCC(=[CH2:1])[CH:2](Cl)[O:3]C → CC/C([CH2:1][O:3]C)=[CH:2]/Cl ([1,3] shift of a group): broken C2–O3; formed C1–O3; energy change 19 kJ/mol

CC[C:2](=[CH2:1])[CH:3]([Cl:4])[O:5][CH3:6] → CC[C:2]([CH2:1][CH3:6])([CH:3]=[O:5])[Cl:4] (rearrangement): broken C3–Cl4, O5–C6; formed C1–C6, C2–Cl4; energy change -79 kJ/mol

C=[C:1]([CH2:2]C)[CH:3](Cl)[O:4]C → C=[C:1]([CH:3](Cl)[CH2:2]C)[O:4]C (rearrangement): broken C1–C2, C3–O4; formed C1–O4, C2–C3; energy change -10 kJ/mol

C[C@@H]1CC([NH:2]O)=[C:1](C)[C@@H]1O → C[C@@H]1C/C(=[N:2]\O)[C@H:1](C)[C@@H]1O ([1,3] hydrogen shift): broken N2–H3; formed C1–H3; energy change -53 kJ/mol

CC1=C(NO)C[C@@H:1](C)[C@H:2]1[OH:3] → C/C(=C(/C[CH2:1]C)NO)[CH:2]=[O:3] (rearrangement): broken C1–C2, O3–H4; formed C1–H4; energy change 20 kJ/mol

CC1=[C:1]([NH:2][OH:3])[CH2:4][C@@H](C)[C@H]1O → CC1=[C:1]([OH:3])[NH:2][CH2:4][C@@H](C)[C@H]1O (rearrangement): broken C1–C4, N2–O3; formed C1–O3, N2–C4; energy change -159 kJ/mol

CC1=C(NO)[CH2:1][C@@H:2](C)[C@H:3]1O → C/C(C(NO)=[CH2:1])=[C:3](\O)[CH2:2]C (rearrangement): broken C1–C2, C3–H4; formed C2–H4; energy change 58 kJ/mol

C#CC1=CO[NH:3]1.C[C:2](NNBr)=[CH2:1] → C#CC1=CO[N:3]1[C:2](C)(NNBr)[CH3:1] (addition): broken N3–H4; formed C1–H4, C2–N3; energy change -98 kJ/mol